[R]C=O with pyrrole (addition): computed barriers for 8 substituents R (gas phase, electronic energies; relative to separate molecules; lowest routes found; ±0.6 kcal/mol)

R = hydroxy: O=CO.c1cc[nH]c1 → OC(O)n1cccc1

| R | barrier (kcal/mol) | reaction energy (kcal/mol) |
|---|---|---|
| formyl | 44.3 | -17.5 |
| methylthio | 50.8 | -3.5 |
| oxiranyl | 47.5 | -15.4 |
| trifluoromethyl | 40.8 | -18.3 |
| fluoro | 48.3 | -6.3 |
| acetoxy | 47.1 | -13.1 |
| hydroxy | 52.6 | 0.8 |
| silyl | 44.0 | -17.2 |